Calculated barriers (gas phase, electronic energies; relative to separate molecules; closed-shell steps only)

# CC1=C(S)C(C)C(=O)C1

| product | barrier (kcal/mol) | kind |
|---|---|---|
| C[C@@H]1C(=S)[C@@]2(C)C[C@@]12O | 55.6 ± 0.7 |  |
| C[C@@H]1C(=S)[C@]2(C)C[C@]12O | 56.8 ± 0.7 |  |
| C=C(C)/C(S)=C(/C)C=O | 65.2 ± 0.6 |  |
| C/C=C(S)\C(C)=C/C=O | 66.4 ± 0.7 |  |
| CCC(=O)CC(C)=C=S | 75.1 ± 0.6 |  |
| C=C1C[C@@]2(O)[C@@H](C)[C@@]12S | 76.7 ± 0.6 |  |


# C/C=N/CC=N.ONc1co[nH][nH]o1

| product | barrier (kcal/mol) | kind |
|---|---|---|
| C[C@@H](NCC=N)[C@H]1ONNO/C1=N\O | 30.0 ± 1.0 | addition |
| C[C@@H](NCC=N)[C@H]1ONNO/C1=N/O | 32.5 ± 1.0 | addition |


# CO/C(S)=C/C(P)OC

| product | barrier (kcal/mol) | kind |
|---|---|---|
| CO.COC(=S)/C=C/P | 21.3 ± 0.6 | loss of methanol |
| CO.COC(=S)/C=C\P | 26.6 ± 0.6 | loss of methanol |
| CO/C=C/C(=S)OC.P | 33.0 ± 0.7 |  |
| CO.COC(P)C=C=S | 38.3 ± 0.6 | loss of methanol |
| C=O.COC(S)/C=C/P | 50.9 ± 0.6 | loss of formaldehyde |
| CO.CO/C(S)=C/C=P | 53.8 ± 0.6 | loss of methanol |


# O=[N+]([O-])/C=C/CCl.[CH2-][S+](C)C

| product | barrier (kcal/mol) | kind |
|---|---|---|
| C=O.CSC.O=N/C=C/CCl | 15.9 ± 0.8 | loss of formaldehyde |
| C=S(C)(C)=O.O=N/C=C/CCl | 52.3 ± 0.8 | substitution at oxygen |


# COC(Br)(CN)CO

| product | barrier (kcal/mol) | kind |
|---|---|---|
| Br.CO/C(=C\N)CO | 29.2 ± 0.6 | loss of hydrogen bromide |
| Br.CO/C(=C/N)CO | 32.2 ± 0.6 | loss of hydrogen bromide |
| CO/C(=C/O)C[NH3+].[Br-] | 33.7 ± 0.6 | loss of bromide |
| COC(O)(CN)CBr | 48.9 ± 0.6 |  |
| CO.NC/C(Br)=C/O | 83.3 ± 0.6 | loss of methanol |
| CO.NC/C(Br)=C\O | 85.2 ± 0.6 | loss of methanol |


# C/C(=N/O)C(C)(C)O

| product | barrier (kcal/mol) | kind |
|---|---|---|
| C/C(=[NH+]/[O-])C(C)(C)O | 55.9 ± 0.6 | [1,2] hydrogen shift |
| C=C(NO)C(C)(C)O | 67.8 ± 0.6 | [1,3] hydrogen shift |
| C.C/C(O)=C(/C)N=O | 70.5 ± 0.6 | loss of methane |
| C=C(C)/C(C)=N\O.O | 72.1 ± 0.6 | loss of water |


# O[C@@H]1O[C@H]1Cl

| product | barrier (kcal/mol) | kind |
|---|---|---|
| O=CC(O)Cl | 29.3 ± 0.3 |  |
| O=COCCl | 63.9 ± 2.0 |  |


# B/C=C(\CC)OC

| product | barrier (kcal/mol) | kind |
|---|---|---|
| COC1=CBCC1.[H][H] | 35.3 ± 0.5 | loss of hydrogen |
| CCC1(OC)BC1 | 60.8 ± 0.5 |  |
| BC(C)C(=O)CC | 69.5 ± 0.5 | [1,3] shift of a group |
| BC=C=CC.CO | 80.9 ± 0.5 | loss of methanol |
| B/C=C\CC.C=O | 85.9 ± 0.6 | loss of formaldehyde |
| BCC1(OC)CC1 | 89.5 ± 0.5 |  |